Calculated reactions (gas phase, electronic energies; products apart; ±2 kJ/mol)

reactant: C[C@@](O)(S)[C@@:1](N)([OH:2])[Cl:3]
product: CC(O)(S)[C:1](N)=[O:2].[ClH:3]
bonds: broken C1–Cl3, O2–H4; formed Cl3–H4
barrier: 32 kJ/mol
reaction energy: -8 kJ/mol

reactant: C[C@@:1]([C@@](N)(O)Cl)([OH:2])[SH:3]
product: C[C:1](C(N)(O)Cl)=[S:3].[OH2:2]
bonds: broken C1–O2, S3–H4; formed O2–H4
barrier: 182 kJ/mol
reaction energy: 66 kJ/mol

reactant: C[C@@:1]([C@@](N)(O)Cl)([OH:2])[SH:3]
product: C[C:1](C(N)(O)Cl)=[O:2].[SH2:3]
bonds: broken C1–S3, O2–H4; formed S3–H4
barrier: 207 kJ/mol
reaction energy: 51 kJ/mol